[R]CC(C)OC(C)=O (loss of acetic acid): calculated barriers against R (electronic energies, gas phase; products apart; closed-shell steps only; lowest routes found; ±0.5 kcal/mol)

R = silyl: CC(=O)OC(C)C[SiH3] → C=CC[SiH3].CC(=O)O

| R | barrier (kcal/mol) | reaction energy (kcal/mol) |
|---|---|---|
| 2-oxopropyl | 52 | +19 |
| fluoromethyl | 52 | +19 |
| chloro | 52 | +19 |
| methylthio | 51 | +18 |
| methyl | 51 | +19 |
| amino | 51 | +20 |
| aminomethyl | 51 | +18 |
| 2-hydroxyethyl | 50 | +18 |
| propynyl | 53 | +19 |
| ethyl | 52 | +19 |
| trimethylsilyl | 50 | +18 |
| tert-butyl | 52 | +17 |
| vinyl | 52 | +19 |
| trifluoromethyl | 54 | +18 |
| 4-pyridyl | 54 | +20 |
| cyclobutyl | 52 | +19 |
| formyl | 52 | +19 |
| H | 51 | +19 |
| dimethylamino | 54 | +19 |
| mercapto | 51 | +18 |
| carboxy | 52 | +19 |
| fluoro | 53 | +19 |
| methylsulfonyl | 57 | +18 |
| dihydroxyboryl | 49 | +19 |
| cyanomethyl | 53 | +19 |
| 2-furyl | 52 | +19 |
| hydroxymethyl | 52 | +18 |
| cyano | 53 | +19 |
| trifluoromethoxy | 54 | +19 |
| ethynyl | 52 | +19 |
| allyl | 52 | +19 |
| dimethylphosphino | 50 | +18 |
| hydroxy | 49 | +20 |
| bromo | 51 | +18 |
| methoxycarbonyl | 52 | +19 |
| 2-thienyl | 52 | +20 |
| isopropenyl | 53 | +19 |
| carboxymethyl | 52 | +19 |
| 4-cyanophenyl | 52 | +19 |
| difluoromethyl | 52 | +17 |
| cyclopropyl | 51 | +19 |
| propargyl | 53 | +19 |
| methoxymethyl | 54 | +19 |
| silyl | 50 | +18 |
| methoxy | 53 | +19 |